Easiest reactions found, calculated (electronic energies, gas phase; reactants and products apart; closed-shell steps only)

{"reactant": "C=NC(/N=C\\O)C(C)(C)OC", "reactions_kj_mol": [{"product": "C=N.COC(C)(C)/C=N\\C=O", "reaction_energy": 86, "barrier": 127, "error": 3}, {"product": "C#N.COC(C)(C)/C=N\\CO", "reaction_energy": 84, "barrier": 279, "error": 3, "type": "loss of hydrogen cyanide"}, {"product": "C=N/C=N\\C=O.COC(C)C", "reaction_energy": 86, "barrier": 293, "error": 3}, {"product": "C/N=C(\\NC=O)C(C)(C)OC", "reaction_energy": -71, "barrier": 344, "error": 3}, {"product": "C=N[C@H]1N[C@@H](O)C[C@]1(C)OC", "reaction_energy": 3, "barrier": 357, "error": 4}, {"product": "CO[C@]1(C)CCN[C@H]1/N=C\\O", "reaction_energy": -65, "barrier": 391, "error": 4}]}

* * *

{"reactant": "CCC(C)(O)C#CCO", "reactions_kj_mol": [{"product": "CCC(C)=C=C=CO.O", "reaction_energy": 62, "barrier": 291, "error": 2, "type": "loss of water"}, {"product": "C#CCO.CCC(C)=O", "reaction_energy": 49, "barrier": 322, "error": 2}, {"product": "CCC(C)(O)/C=C1\\CO1", "reaction_energy": 22, "barrier": 332, "error": 2}, {"product": "CC.CC(=O)C#CCO", "reaction_energy": 48, "barrier": 386, "error": 2, "type": "loss of ethane"}]}

* * *

{"reactant": "CC(N)(O)CC(=N)N", "reactions_kj_mol": [{"product": "C=C(N)CC(=N)N.O", "reaction_energy": 78, "barrier": 215, "error": 2, "type": "loss of water"}, {"product": "C/C(N)=C\\C(=N)N.O", "reaction_energy": 72, "barrier": 225, "error": 2, "type": "loss of water"}, {"product": "CC1(O)CC(N)(N)N1", "reaction_energy": 76, "barrier": 225, "error": 2}, {"product": "CC(=N)CC(=N)N.O", "reaction_energy": 63, "barrier": 235, "error": 2, "type": "loss of water"}, {"product": "C.N=C(N)CC(N)=O", "reaction_energy": -7, "barrier": 353, "error": 2, "type": "loss of methane"}]}

* * *

{"reactant": "C[C@]12CO[C@@]1(Cl)C2", "reactions_kj_mol": [{"product": "C=C(C)CC(=O)Cl", "reaction_energy": -181, "barrier": 163, "error": 2}, {"product": "CC1(C(=O)Cl)CC1", "reaction_energy": -166, "barrier": 261, "error": 2}, {"product": "C=O.CC1=C(Cl)C1", "reaction_energy": 128, "barrier": 271, "error": 9, "type": "retro-[2+2] cycloaddition"}]}

* * *

{"reactant": "C[C@H]1N(O)CN[C@@]1(C)O", "reactions_kj_mol": [{"product": "CC(=O)C(C)N(O)CN", "reaction_energy": 28, "barrier": 154, "error": 3}, {"product": "CC1=NCN(O)C1C.O", "reaction_energy": 39, "barrier": 176, "error": 3, "type": "loss of water"}, {"product": "C[C@H]1N=CN[C@@]1(C)O.O", "reaction_energy": -134, "barrier": 259, "error": 3, "type": "loss of water"}, {"product": "[CH2-][C@@]1(O)[NH2+]CN(O)[C@@H]1C", "reaction_energy": 251, "barrier": 296, "error": 3, "type": "[1,3] hydrogen shift"}, {"product": "C=C1NCN(O)C1C.O", "reaction_energy": 82, "barrier": 345, "error": 3, "type": "loss of water"}, {"product": "CN1CN[C@@](C)(O)[C@@H]1O", "reaction_energy": -114, "barrier": 366, "error": 3}, {"product": "CN[C@@](C)(O)[C@@H](C)N=O", "reaction_energy": 89, "barrier": 416, "error": 3}, {"product": "CCC(C)(O)NCN=O", "reaction_energy": 91, "barrier": 453, "error": 3}]}

* * *

{"reactant": "N=CSCN.S=NCN1CN1", "reactions_kj_mol": [{"product": "NCSC(N)S/N=C/N1CN1", "reaction_energy": -154, "barrier": 75, "error": 9, "type": "addition"}, {"product": "N=CSCNSNCN1CN1", "reaction_energy": -160, "barrier": 111, "error": 9, "type": "addition"}]}